Easiest reactions found, calculated (electronic energies, gas phase; reactants and products apart; machine-learned potential)

# N=CC1(Cl)CS1.NC1=C(CO)N1
→ N[C@@H]([C@@]1(Cl)CS1)[C@]1(N)N=C1CO: barrier 12 ± 1 kcal/mol, energy change -55 ± 1 kcal/mol  (addition)
→ NC1=C(CO[C@@H](N)[C@@]2(Cl)CS2)N1: barrier 41 ± 1 kcal/mol, energy change -18 ± 1 kcal/mol  (addition)

# CP1NC(=O)OCC1=N
→ CP1N=C(O)OCC1=N: barrier 48 ± 1 kcal/mol, energy change 12 ± 1 kcal/mol  ([1,3] hydrogen shift)
→ C=PC(=N)COC(=N)O: barrier 61 ± 1 kcal/mol, energy change 42 ± 1 kcal/mol
→ CP(N=C=O)C(=N)CO: barrier 67 ± 1 kcal/mol, energy change 5 ± 1 kcal/mol
→ CP(NC=O)C(=N)C=O: barrier 87 ± 1 kcal/mol, energy change 12 ± 1 kcal/mol
→ CPNC(=O)OCC#N: barrier 88 ± 1 kcal/mol, energy change 1 ± 1 kcal/mol

# N#CO/N=c1\o[nH]oon1F
→ N#CO/N=C(\ON[O-])[N+](=O)F: barrier 4 ± 1 kcal/mol, energy change -27 ± 2 kcal/mol  (ring opening)

# ClC[C@@H]1S[C@@H]2C[C@H]12
→ S=CC/C=C\CCl: barrier 45 ± 2 kcal/mol, energy change -5 ± 1 kcal/mol
→ SC(CCl)C1C=C1: barrier 61 ± 2 kcal/mol, energy change 26 ± 1 kcal/mol
→ C=C1S[C@@H]2C[C@H]12.Cl: barrier 65 ± 1 kcal/mol, energy change 17 ± 1 kcal/mol  (loss of hydrogen chloride)
→ Cl[C@H]1C[C@H]2C[C@H]2S1: barrier 69 ± 1 kcal/mol, energy change -15 ± 1 kcal/mol

# N=C(Br)C=S.N=CN1CC1N
→ N=CN1CC1(N)N/C(Br)=C\S: barrier 46 ± 2 kcal/mol, energy change -19 ± 1 kcal/mol  (addition)

# CC[C@@]1(Br)C[C@@H]1SC
→ C=C([CH-][S+](C)Br)CC: barrier 41 ± 1 kcal/mol, energy change 10 ± 1 kcal/mol
→ CC/C(=C/SC)CBr: barrier 42 ± 2 kcal/mol, energy change -10 ± 1 kcal/mol
→ Br.C/C=C1/CC1SC: barrier 63 ± 1 kcal/mol, energy change 28 ± 1 kcal/mol  (loss of hydrogen bromide)
→ Br.CCC1=CC1SC: barrier 69 ± 1 kcal/mol, energy change 40 ± 1 kcal/mol  (loss of hydrogen bromide)
→ CC/C(Br)=C(\C)SC: barrier 72 ± 1 kcal/mol, energy change -9 ± 1 kcal/mol
→ CCC1(Br)C=C1.CS: barrier 79 ± 1 kcal/mol, energy change 43 ± 1 kcal/mol  (loss of methanethiol)
→ CC[C@@H]1C[C@@]1(Br)SC: barrier 80 ± 1 kcal/mol, energy change -1 ± 1 kcal/mol